Computed reactant, transition state and product (electronic energies, gas phase; machine-learned potential, ±0.7 kcal/mol)

CCCC(=S)CO → CCCC1(S)CO1

Start (Å)
C -0.691 0.869 1.632
C 0.779 0.600 1.346
C 1.004 -0.395 0.202
C 0.446 0.116 -1.099
S 1.111 1.353 -1.914
C -0.798 -0.572 -1.609
O -0.596 -1.969 -1.749
H -0.806 1.532 2.488
H -1.180 1.345 0.782
H -1.222 -0.058 1.853
H 1.259 0.198 2.240
H 1.289 1.532 1.097
H 0.540 -1.352 0.440
H 2.075 -0.557 0.081
H -1.590 -0.458 -0.866
H -1.120 -0.113 -2.543
H 0.014 -2.104 -2.477

Saddle point (Å), 46 kcal/mol above the start
C -0.598 1.159 1.483
C 0.805 0.617 1.250
C 0.824 -0.639 0.377
C 0.266 -0.337 -0.977
S 1.092 0.687 -2.149
C -1.065 -0.775 -1.384
O 0.009 -1.624 -1.910
H -0.580 2.013 2.157
H -1.055 1.488 0.549
H -1.244 0.399 1.926
H 1.272 0.371 2.204
H 1.426 1.378 0.776
H 0.238 -1.433 0.842
H 1.847 -0.991 0.252
H -1.674 -1.328 -0.682
H -1.587 -0.208 -2.141
H 0.539 -0.807 -2.671

Product (Å), 12 kcal/mol from the start
C -0.552 1.221 1.346
C 0.833 0.609 1.191
C 0.826 -0.716 0.434
C 0.263 -0.625 -0.962
S 1.137 0.568 -1.981
C -1.125 -0.979 -1.248
O -0.041 -1.870 -1.574
H -0.509 2.145 1.920
H -0.989 1.455 0.375
H -1.226 0.537 1.863
H 1.272 0.436 2.175
H 1.490 1.317 0.682
H 0.228 -1.456 0.968
H 1.840 -1.111 0.361
H -1.767 -1.320 -0.444
H -1.621 -0.535 -2.102
H 0.458 0.291 -3.100

Changing bonds at start, saddle and product (Å; atoms numbered as listed): O7–H17 0.96, 1.24, 2.69; C4–O7 2.42, 1.61, 1.42; S5–H17 3.67, 1.68, 1.34


CC#Cc1nccc(OC(F)(F)F)n1 → C=C=C=C1N=C(OC(F)(F)F)C=CN1 ([1,5] hydrogen shift)

Start (Å)
C 0.225 0.411 2.121
C -1.131 0.413 1.838
N -1.634 0.188 0.624
C -0.734 -0.046 -0.336
N 0.598 -0.074 -0.182
C 1.048 0.152 1.032
C -1.231 -0.290 -1.656
C -1.650 -0.494 -2.769
C -2.158 -0.741 -4.111
O 2.421 0.098 1.080
C 3.077 0.319 2.242
F 4.363 0.204 1.990
F 2.749 -0.563 3.186
F 2.846 1.535 2.733
H 0.592 0.597 3.115
H -1.849 0.604 2.624
H -1.874 -1.737 -4.448
H -1.749 -0.016 -4.812
H -3.243 -0.667 -4.131

Saddle point (Å), 62 kcal/mol above the start
C 0.072 0.285 1.402
C -1.078 0.178 0.646
N -1.014 -0.109 -0.646
C 0.177 -0.303 -1.258
N 1.330 -0.211 -0.586
C 1.259 0.073 0.697
C 0.104 -0.609 -2.675
C -1.087 -0.612 -3.083
C -2.453 -0.493 -2.950
O 2.503 0.137 1.263
C 2.652 0.421 2.582
F 3.939 0.415 2.837
F 2.057 -0.481 3.360
F 2.157 1.615 2.900
H 0.029 0.514 2.451
H -2.060 0.321 1.074
H -3.048 -1.400 -2.979
H -2.936 0.379 -3.377
H -1.941 -0.227 -1.520

Product (Å), 29 kcal/mol from the start
C 0.015 0.050 1.923
C -1.259 -0.136 1.503
N -1.554 -0.240 0.192
C -0.564 -0.147 -0.805
N 0.742 0.034 -0.386
C 0.988 0.122 0.866
C -0.899 -0.233 -2.094
C -1.264 -0.323 -3.296
C -1.629 -0.411 -4.567
O 2.333 0.290 1.127
C 2.784 0.503 2.382
F 4.083 0.690 2.303
F 2.556 -0.534 3.190
F 2.233 1.576 2.949
H 0.252 0.130 2.966
H -2.091 -0.211 2.187
H -2.665 -0.549 -4.838
H -0.894 -0.345 -5.355
H -2.504 -0.373 -0.109

Changing bonds at start, saddle and product (Å; atoms numbered as listed): C9–H19 1.09, 1.54, 4.54; N3–H19 5.09, 1.28, 1.00